Calculated relative energies of isomers, kcal/mol (gas phase, no zero-point energy; best shapes found; machine-learned potential, ±0.8 kcal/mol)

C=C1S[C@H](C#N)OCC[C@@H]1S  0
C=COC(C#N)S/C(C)=C\S  13
C=CO[C@H](C#N)S[C@@H](C)C=S  14
C/C(=C/S)SC=C=NCC=O  22

CN[C@]1(C)NC[C@@H](N)O1  0
CNC1(C)NCCNO1  39
CNC1(C)N[CH-]C[NH2+]O1  105